Partners for CC=O: lowest calculated barriers found (gas phase, no zero-point energy; relative to separate molecules; from a machine-learned potential)

| partner | products | barrier (eV) | reaction energy (eV) |
|---|---|---|---|
| methylenetrimethylphosphorane | CC1CP(C)(C)(C)O1 | -0.11 ± 0.02 | -1.28 ± 0.02 |
| phosphoric acid | CC(O)OP(=O)(O)O | 0.10 ± 0.02 | -0.62 ± 0.02 |
| formic acid | CC(O)OC=O | 0.35 ± 0.01 | -0.60 ± 0.01 |
| diazomethane | CC1CN=NO1 | 0.59 ± 0.02 | -0.50 ± 0.02 |
| hydrogen chloride | CC(O)Cl | 0.97 ± 0.01 | -0.50 ± 0.01 |
| N,N-dimethylvinylamine | C[C@@H]1C[C@H](N(C)C)O1 | 1.11 ± 0.02 | -0.38 ± 0.02 |
| hydrazine | CC(O)NN | 1.21 ± 0.02 | -0.74 ± 0.02 |
| hydrogen peroxide | CC(O)OO | 1.38 ± 0.01 | -0.75 ± 0.01 |
| pyridine | C[C@@H]1O[C@@H]2C=C[C@H]1C=N2 | 1.57 ± 0.03 | 0.64 ± 0.03 |
| hydrogen cyanide | C=COC=N | 1.69 ± 0.02 | -0.01 ± 0.02 |